Loss of water, calculated (gas phase, electronic energies; products apart; closed-shell steps only)

(barrier, reaction energy; kJ/mol)
O=C(O)CO[SiH2]CO → O.O=C=CO[SiH2]CO: 352 ± 2, 203 ± 2
C=N[C@@H](C)C[C@@H](O)OC → C=NC(C)/C=C/OC.O: 290 ± 3, 89 ± 3
OC[SiH2]OCc1cccs1 → C=[SiH]OCc1cccs1.O: 309 ± 3, 116 ± 3
CNC(O)(OCBr)C(=O)OC → C/N=C(/OCBr)C(=O)OC.O: 265 ± 3, 63 ± 3
C=CCC(O)N(C)O → C=CCC(O)N=C.O: 256 ± 2, -88 ± 2
ON1C(Cl)=CPC1F → FC1N=C(Cl)C=P1.O: 190 ± 9, -124 ± 2
C/N=C(/O)C(C)(C)S → C/N=C1\SC1(C)C.O: 207 ± 2, 76 ± 2
C/N=C(/C)C(O)CF → C/N=C(C)\C=C\F.O: 326 ± 2, 41 ± 2
CO[C@@H](C)OC[C@H](O)CO → COC(C)OC/C=C/O.O: 331 ± 2, 56 ± 2